Computed reactant, transition state and product (gas phase, electronic energies; ±1.8 kJ/mol)

COC1=NC(=O)C1 → C=C(N=C=O)OC (ring opening)

Reactant (Å):
C 1.86 1.03 0.27
O 0.85 0.26 0.95
C -0.13 -0.14 0.19
N -0.31 0.05 -1.09
C -1.53 -0.71 -0.98
O -2.34 -1.01 -1.79
C -1.34 -0.96 0.54
H 2.59 1.29 1.03
H 1.41 1.92 -0.16
H 2.30 0.43 -0.52
H -2.07 -0.48 1.19
H -1.16 -1.99 0.83

Transition state (Å), 108 kJ/mol above it:
C 1.62 1.22 0.23
O 0.75 0.34 0.96
C -0.07 -0.39 0.25
N -0.06 -0.38 -1.11
C -1.34 -0.63 -1.21
O -2.32 -0.60 -1.85
C -1.15 -1.12 0.78
H 2.17 1.77 0.98
H 1.03 1.89 -0.39
H 2.29 0.64 -0.40
H -1.57 -0.88 1.74
H -1.20 -2.16 0.48

Product (Å), at -13 kJ/mol:
C 1.51 1.23 0.20
O 0.72 0.38 1.03
C -0.26 -0.34 0.45
N -0.37 -0.17 -0.94
C -1.10 -0.65 -1.76
O -1.75 -1.04 -2.65
C -1.04 -1.14 1.18
H 2.20 1.72 0.86
H 0.89 1.97 -0.31
H 2.06 0.65 -0.55
H -0.89 -1.21 2.24
H -1.82 -1.71 0.70

Bond lengths, start to saddle to product (Å; atoms in order): C5-C7 1.55, 2.06, 2.98


CC/C(C)=C\C=C(/C)O → CC[C@]1(C)C=C[C@]1(C)O (ring closure (ring of 4))

Reactant (Å):
C 2.43 -0.47 0.89
C 0.94 -0.17 0.79
C 0.23 -1.04 -0.21
C 0.41 -2.53 -0.05
C -0.53 -0.56 -1.20
C -0.85 0.84 -1.50
C -1.42 1.72 -0.66
C -1.88 1.45 0.73
O -1.67 3.01 -1.01
H 2.62 -1.48 1.25
H 2.92 -0.36 -0.08
H 2.91 0.22 1.59
H 0.48 -0.31 1.77
H 0.80 0.87 0.52
H 1.45 -2.82 -0.21
H 0.15 -2.84 0.97
H -0.21 -3.08 -0.75
H -0.95 -1.29 -1.90
H -0.66 1.18 -2.51
H -2.91 1.80 0.84
H -1.27 2.00 1.45
H -1.83 0.39 0.96
H -1.35 3.16 -1.91

Transition state (Å), 178 kJ/mol above it:
C 2.67 -0.16 0.26
C 1.25 0.41 0.32
C 0.20 -0.56 -0.17
C 0.11 -1.84 0.61
C -0.30 -0.50 -1.50
C -0.98 0.69 -1.62
C -1.32 1.05 -0.29
C -2.32 0.33 0.56
O -1.25 2.36 0.12
H 2.80 -1.01 0.94
H 2.90 -0.50 -0.75
H 3.40 0.60 0.54
H 1.04 0.72 1.35
H 1.22 1.31 -0.29
H 1.08 -2.32 0.73
H -0.27 -1.64 1.62
H -0.56 -2.55 0.14
H -0.27 -1.32 -2.21
H -1.19 1.29 -2.50
H -3.28 0.87 0.51
H -2.02 0.32 1.61
H -2.47 -0.69 0.22
H -0.62 2.82 -0.44

Product (Å), at +53 kJ/mol:
C 2.66 -0.16 0.17
C 1.34 0.57 0.37
C 0.12 -0.22 -0.07
C -0.01 -1.52 0.72
C -0.03 -0.36 -1.58
C -1.10 0.44 -1.67
C -1.21 0.67 -0.18
C -2.45 0.14 0.49
O -1.10 2.02 0.26
H 2.76 -1.02 0.83
H 2.75 -0.52 -0.86
H 3.51 0.49 0.36
H 1.23 0.85 1.42
H 1.39 1.51 -0.20
H 0.87 -2.14 0.58
H -0.12 -1.31 1.78
H -0.88 -2.10 0.39
H 0.53 -0.93 -2.30
H -1.72 0.77 -2.49
H -3.30 0.77 0.22
H -2.34 0.17 1.57
H -2.67 -0.88 0.18
H -0.39 2.44 -0.23

Changing bonds at start, saddle and product (Å; atoms numbered as listed): C3-C7 3.24, 2.21, 1.60